[R]COCOC with bromide (substitution at carbon): calculated barriers for 6 substituents R (gas phase, electronic energies; relative to the pair in contact; products in contact; closed-shell steps only; lowest routes found; machine-learned potential, ±0.7 kcal/mol)

R = isopropenyl: C=C(C)COCOC.[Br-] → C=C(C)C[O-].COCBr

| R | barrier (kcal/mol) | reaction energy (kcal/mol) |
|---|---|---|
| isopropyl | 54.4 | 49.5 |
| acetamido | 56.6 | 49.7 |
| nitro | 36.2 | 29.0 |
| fluoro | 38.2 | 32.4 |
| isopropenyl | 51.5 | 46.0 |
| carboxymethyl | 49.7 | 41.8 |